Computed reactions, easiest found (gas phase, electronic energies; relative to separate molecules; ±4 kJ/mol)

Reactions of C/C=N\C(=O)F.Cc1n[nH]oc1=O
* C=CN(C(=O)F)C1(O)ONN=C1C, Ea = 150 kJ/mol; energy change 16 kJ/mol
* CCN(C(=O)F)C1(C)N=NOC1=O, Ea = 173 kJ/mol; energy change -98 kJ/mol